Calculated reactions, lowest barriers found (electronic energies, gas phase; products apart; closed-shell steps only; from a machine-learned potential)

{"reactant": "CC1CCN(C#CNN)C1", "reactions_kcal_mol": [{"product": "CC1CCN(/C=[C-]/[NH+]=N)C1", "reaction_energy": 8.5, "barrier": 39.1, "error": 0.7, "type": "[1,4] hydrogen shift"}, {"product": "C[C-]1CC[NH+](C#CNN)C1", "reaction_energy": 83.3, "barrier": 84.3, "error": 0.7, "type": "hydrogen shift"}]}
{"reactant": "N[C@]12NC(=O)[C@H]1N2", "reactions_kcal_mol": [{"product": "Nc1[nH]c([O-])c[nH+]1", "reaction_energy": -27.3, "barrier": 18.3, "error": 0.5, "type": "ring opening"}, {"product": "N=CC(=N)N.[C-]#[O+]", "reaction_energy": -24.7, "barrier": 30.4, "error": 0.6, "type": "loss of carbon monoxide"}]}
{"reactant": "NC[C@H]1CC[C@@H](CN)C1=O", "reactions_kcal_mol": [{"product": "C=N.NCC1CCC=C1O", "reaction_energy": 34.7, "barrier": 48.8, "error": 0.7}, {"product": "C=N.NCC1CCCC1=O", "reaction_energy": 23.6, "barrier": 103.8, "error": 0.8}, {"product": "NCC1CCCCNC1=O", "reaction_energy": -12.6, "barrier": 129.7, "error": 0.7}]}
{"reactant": "CC#CCOC1(CN)CN1", "reactions_kcal_mol": [{"product": "CC#CC.N=CC(=O)CN", "reaction_energy": -15.8, "barrier": 62.5, "error": 2.2}, {"product": "CC#CCO/C(=C/N)CN", "reaction_energy": -10.6, "barrier": 67.3, "error": 0.8}, {"product": "CC1=CCOC2(CN1)CN2", "reaction_energy": -30.7, "barrier": 84.3, "error": 2.1}]}